Loss of ketene: 6 computed examples (electronic energies, gas phase; products apart, ions in contact; closed-shell steps only; from a machine-learned potential)

(barrier, reaction energy; kcal/mol)
CC(=O)C1(N=O)CO1 → C=C=O.O/N=C1/CO1: 54.3 ± 0.6, 19.7 ± 0.6
O=C1COC(=S)O1 → C=C=O.O=C1OS1: 70.3 ± 0.5, 59.7 ± 0.5
C=C=C(C(C)=O)/C(C)=C/C → C=C=O.CC#C/C(C)=C/C: 70.3 ± 0.4, 26.4 ± 0.4
C/[O+]=C\CC(C)=O → C/C=[O+]\C.C=C=O: 75.1 ± 0.3, 17.0 ± 0.3
CC(=O)C(S)CC1CCC1 → C=C=O.SCCC1CCC1: 94.4 ± 0.7, 29.8 ± 0.7
C=C(O)C(Cl)(CO)CBr → C=C=O.OCC(Cl)CBr: 95.8 ± 0.7, 13.8 ± 0.6